Easiest reactions found, calculated (gas phase, no zero-point energy; ±3 kJ/mol)

reactant: C=NC1=C(C)CC(OC)=C1C
product: C=C1CC(OC)=C(C)/C1=N/C
barrier: 147 kJ/mol
reaction energy: -15 kJ/mol

reactant: C=NC1=C(C)CC(OC)=C1C
product: C=NC1=C(C)C(OC)C=C1C
barrier: 155 kJ/mol
reaction energy: 17 kJ/mol